Loss of methanol, calculated barrier and reaction energy (electronic energies, gas phase; products apart; closed-shell steps only; machine-learned potential)

barrier, reaction energy in kcal/mol
COC1(O)NNC(N)=C1Br → CO.Nc1[nH][nH]c(=O)c1Br: 36.1 ± 0.7, -3.9 ± 0.7
COCOC(O)(OC)SN → CO.COCOC(=O)SN: 42.7 ± 0.7, -1.9 ± 0.7
CCC(O)(OC)C1C=C1 → CCC(=O)C1C=C1.CO: 42.8 ± 0.4, 8.4 ± 0.4
CO[C@@H](O)[C@H]1NNCC1=O → CO.O=CC1NNCC1=O: 44.6 ± 0.7, 16.7 ± 0.7
CCCO/C=C(\O)OC → CCCOC=C=O.CO: 48.7 ± 0.4, 23.9 ± 0.4
C/C=N/C(F)(NCO)OC → C/C=N/C(F)=N\CO.CO: 63.9 ± 0.7, 21.5 ± 0.7
COC(C)(O)CCSC → CO.CSC/C=C(\C)O: 68.4 ± 0.6, 20.5 ± 0.6
C=NC1(OC)CN1C → C=N[C]CN=C.CO: 69.2 ± 0.6, 34.7 ± 0.6
COC(C)CNS → C=CCNS.CO: 72.4 ± 0.5, 18.6 ± 0.5
C=C(C)C(=O)C(C)(CO)OC → C=C(C)C(=O)/C(C)=C/O.CO: 77.5 ± 0.5, 9.7 ± 0.4
C[C@@](N)(CO)C[C@](C)(N)[SiH3] → CC(=N)CC(C)(N)[SiH3].CO: 77.8 ± 2.1, 16.3 ± 0.7
C=C(CSCC)OC → C#CCSCC.CO: 84.0 ± 0.6, 35.1 ± 0.6